Easiest reactions found, calculated (gas phase, electronic energies; products apart; closed-shell steps only)

Start: CC(=O)C(O)c1ccc(C)cc1

| product | barrier (kJ/mol) | reaction energy (kJ/mol) |
|---|---|---|
| CC1=C[C@H]2O[C@H](C)C(O)=C2C=C1 | 301 ± 2 | 145 ± 2 |
| CC(=O)C=O.Cc1ccccc1 | 378 ± 2 | 90 ± 2 |
| CC=O.Cc1ccc(C=O)cc1 | 409 ± 2 | 76 ± 2 |


Start: CC(=O)CC(=O)C(O)CCO

| product | barrier (kJ/mol) | reaction energy (kJ/mol) |
|---|---|---|
| C/C(O)=C\C(=O)C(O)CCO | 253 ± 2 | 29 ± 2 |
| C=C1C[C@](O)([C@H](O)CCO)O1 | 269 ± 2 | 114 ± 2 |
| C=C(O)CC(=O)C(O)CCO | 312 ± 2 | 47 ± 2 |
| CC(=O)C/C(O)=C(\O)CCO | 317 ± 2 | 32 ± 2 |
| CC(=O)CC(=O)OCCCO | 369 ± 2 | -27 ± 2 |
| CC(=O)CC(=O)C=O.CCO | 403 ± 2 | 94 ± 2 |
| C=O.CC(=O)CC(=O)C(C)O | 426 ± 2 | 86 ± 2 |


Start: CCC(O)C(=O)CCF

| product | barrier (kJ/mol) | reaction energy (kJ/mol) |
|---|---|---|
| C=CC(=O)C(O)CC.F | 246 ± 3 | 52 ± 3 |
| C/C=C/C(=O)CCF.O | 310 ± 3 | 51 ± 3 |
| CCC=O.CCF.[C-]#[O+] | 311 ± 3 | 81 ± 3 |
| CC/C(O)=C(\O)CCF | 316 ± 3 | 47 ± 3 |
| CC.O=CC(=O)CCF | 397 ± 3 | 88 ± 3 |
| CCC=O.O=CCCF | 418 ± 3 | 89 ± 3 |


Start: O=C(CCCl)C(O)S

| product | barrier (kJ/mol) | reaction energy (kJ/mol) |
|---|---|---|
| O[C@H]1S[C@]1(O)CCCl | 148 ± 2 | 32 ± 2 |
| O.O=C(C=S)CCCl | 152 ± 2 | 68 ± 2 |
| O=CC(=O)CCCl.S | 231 ± 2 | 73 ± 2 |
| C=CC(=O)C(O)S.Cl | 251 ± 2 | 74 ± 2 |
| O/C(S)=C(/O)CCCl | 298 ± 2 | 38 ± 2 |
| O/C(=C/CCl)C(O)S | 300 ± 2 | 57 ± 2 |
| O=CCCCl.OC=S | 305 ± 2 | 70 ± 2 |


Start: C=C(C)C(O)C(=O)CC(=O)OC

| product | barrier (kJ/mol) | reaction energy (kJ/mol) |
|---|---|---|
| CC(C)=CO.COC(=O)C=C=O | 208 ± 2 | 94 ± 2 |
| C=C(C)[C@H]1O[C@@]1(O)CC(=O)OC | 236 ± 2 | 62 ± 2 |
| C=C=C.COC(=O)C/C(O)=C/O | 301 ± 2 | 207 ± 2 |
| C=C(C)C=O.COC(=O)CC=O | 435 ± 2 | 77 ± 2 |


Start: O=C(CO)Cc1ccncc1

| product | barrier (kJ/mol) | reaction energy (kJ/mol) |
|---|---|---|
| O=C1COC2(C=CN=CC2)C1 | 288 ± 3 | 100 ± 3 |
| OC/C(O)=C/c1ccncc1 | 288 ± 3 | 31 ± 3 |
| OC[C@H]1C=C2C=CN=C[C@@H]2O1 | 350 ± 9 | 153 ± 3 |
| O=C1CO[C@H]2C=NC=C[C@@H]2C1 | 369 ± 3 | 109 ± 3 |
| O=C(CO)Cc1c[c-][nH+]cc1 | 370 ± 3 | 180 ± 3 |